Computed reactions and their energies (gas phase, electronic energies; products apart; machine-learned potential, ±3 kJ/mol)

# C=C=C(CC)C(N)(Cl)OC
* C=C=C(CC)C(=N)OC.Cl, ΔE 14 kJ/mol  (loss of hydrogen chloride)
* C=C/C(CC)=C(\N)Cl.C=O, ΔE 1 kJ/mol  (loss of formaldehyde)
* CC#CCC.COC(=N)Cl, ΔE 41 kJ/mol
* C=C=C(CC)C(=N)Cl.CO, ΔE 47 kJ/mol  (loss of methanol)